Substituent effects on [R]CCl with cyanomethanide (substitution at carbon), calculated (electronic energies, gas phase; relative to the pair in contact; lowest routes found; machine-learned potential)

R = vinyl: C=CCCl.[CH2-]C#N → C=CCCC#N.[Cl-]

barrier, kcal/mol
ClCc1cccs1.[CH2-]C#N → N#CCCc1cccs1.[Cl-]: 5.6 ± 0.7
CCl.[CH2-]C#N → CCC#N.[Cl-]: 6.2 ± 0.3
CC#CCCl.[CH2-]C#N → CC#CCCC#N.[Cl-]: 6.2 ± 0.6
C=CCCl.[CH2-]C#N → C=CCCC#N.[Cl-]: 6.3 ± 0.5
COCCl.[CH2-]C#N → COCCC#N.[Cl-]: 6.9 ± 0.5
CSCCl.[CH2-]C#N → CSCCC#N.[Cl-]: 9.5 ± 0.5
C=CCCCl.[CH2-]C#N → C=CCCCC#N.[Cl-]: 10.2 ± 0.6
ClCC1CC1.[CH2-]C#N → N#CCCC1CC1.[Cl-]: 10.3 ± 0.6
CCCCl.[CH2-]C#N → CCCCC#N.[Cl-]: 10.9 ± 0.5
FC(F)(F)OCCl.[CH2-]C#N → N#CCCOC(F)(F)F.[Cl-]: 11.1 ± 0.7
ClCC1CO1.[CH2-]C#N → N#CCCC1CO1.[Cl-]: 11.9 ± 0.6
OCCCl.[CH2-]C#N → N#CCCCO.[Cl-]: 15.7 ± 0.5